Computed reactions, easiest found (gas phase, electronic energies; reactants and products apart; closed-shell steps only; machine-learned potential)

reactant: BOC1(C)CO1.C=CNC#CS
product: C[C@@H](BO[C@]1(C)CO1)NC#CS
barrier: 19 ± 1 kcal/mol
reaction energy: -30 ± 1 kcal/mol

---

reactant: C=NC(=O)N(C)CCSC
product: CSCCN(C)CN=C=O
barrier: 47 ± 1 kcal/mol
reaction energy: 3 ± 1 kcal/mol

reactant: C=NC(=O)N(C)CCSC
product: C/N=C/CSC.CN=C=O
barrier: 49 ± 1 kcal/mol
reaction energy: 15 ± 1 kcal/mol

reactant: C=NC(=O)N(C)CCSC
product: C=NCCSC.CN=C=O
barrier: 51 ± 1 kcal/mol
reaction energy: 21 ± 1 kcal/mol

reactant: C=NC(=O)N(C)CCSC
product: C=CSC.C=N/C(O)=N/C
barrier: 74 ± 1 kcal/mol
reaction energy: 35 ± 1 kcal/mol

reactant: C=NC(=O)N(C)CCSC
product: C#N.CSCCN(C)[C]O
barrier: 77 ± 1 kcal/mol
reaction energy: 55 ± 1 kcal/mol

reactant: C=NC(=O)N(C)CCSC
product: C=[N+](C)/C([O-])=N/CCSC
barrier: 82 ± 1 kcal/mol
reaction energy: 23 ± 1 kcal/mol

reactant: C=NC(=O)N(C)CCSC
product: C=NC.CN1CCSC1=O
barrier: 84 ± 1 kcal/mol
reaction energy: 7 ± 1 kcal/mol

reactant: C=NC(=O)N(C)CCSC
product: CSC1CNC(=O)N(C)C1
barrier: 92 ± 1 kcal/mol
reaction energy: -22 ± 1 kcal/mol

---

reactant: C/C=C/C[SiH2]C1CC1=S
product: C/C=C/C/[SiH]=C/CC=S
barrier: 37 ± 1 kcal/mol
reaction energy: 8 ± 1 kcal/mol

reactant: C/C=C/C[SiH2]C1CC1=S
product: CC[C@@H]1C[SiH2][C@@H]2C=C2S1
barrier: 47 ± 1 kcal/mol
reaction energy: 6 ± 1 kcal/mol

reactant: C/C=C/C[SiH2]C1CC1=S
product: CC1CC[SiH2]C2=C(C2)S1
barrier: 47 ± 1 kcal/mol
reaction energy: -5 ± 1 kcal/mol

reactant: C/C=C/C[SiH2]C1CC1=S
product: C/C=C1/C[SiH2]CCC1=S
barrier: 64 ± 1 kcal/mol
reaction energy: -35 ± 1 kcal/mol

reactant: C/C=C/C[SiH2]C1CC1=S
product: C/C=C/C[SiH2]/C=C/C=S
barrier: 68 ± 2 kcal/mol
reaction energy: -16 ± 1 kcal/mol

reactant: C/C=C/C[SiH2]C1CC1=S
product: C/C=C/C[SiH2]/C=C\C=S
barrier: 68 ± 2 kcal/mol
reaction energy: -14 ± 1 kcal/mol

---

reactant: CC=C=C(SN)C(C)(C)C
product: C/C=C\[C-]([S+]=N)C(C)(C)C
barrier: 37 ± 1 kcal/mol
reaction energy: 5 ± 1 kcal/mol

reactant: CC=C=C(SN)C(C)(C)C
product: C=C(C)C.CCC#CSN
barrier: 65 ± 1 kcal/mol
reaction energy: 27 ± 1 kcal/mol

reactant: CC=C=C(SN)C(C)(C)C
product: CC=C=C(CC(C)C)SN
barrier: 115 ± 1 kcal/mol
reaction energy: 2 ± 1 kcal/mol

---

reactant: CC1OCCP1.N=CC(O)Br
product: Br.CC1OCCP1.N=CC=O
barrier: 20 ± 1 kcal/mol
reaction energy: 16 ± 1 kcal/mol

reactant: CC1OCCP1.N=CC(O)Br
product: C[C@@H]1OC[C@H]([C@H](N)[C@H](O)Br)P1
barrier: 87 ± 1 kcal/mol
reaction energy: -22 ± 1 kcal/mol

---

reactant: C=C1SCC1(C)C(C)(C)CC
product: C=C(C)C(C)(C)CC.C=C=S
barrier: 74 ± 2 kcal/mol
reaction energy: 27 ± 1 kcal/mol

reactant: C=C1SCC1(C)C(C)(C)CC
product: C.C=C(CC)C1(C)CSC1=C
barrier: 90 ± 2 kcal/mol
reaction energy: 19 ± 1 kcal/mol

reactant: C=C1SCC1(C)C(C)(C)CC
product: C#CSCC(C)C(C)(C)CC
barrier: 102 ± 2 kcal/mol
reaction energy: 22 ± 1 kcal/mol

---

reactant: N#CC1CN=N1.NCCNO
product: N=C(NCCNO)C1CN=N1
barrier: 54 ± 1 kcal/mol
reaction energy: -19 ± 1 kcal/mol

---

reactant: C/C(O)=C(\C)CON
product: C=C(C)C(C)=O.NO
barrier: 32 ± 1 kcal/mol
reaction energy: 5 ± 1 kcal/mol

reactant: C/C(O)=C(\C)CON
product: C=C(C)C(C)O.N=O
barrier: 53 ± 1 kcal/mol
reaction energy: 30 ± 2 kcal/mol

---

reactant: FCOC(=C=CNP)CS
product: FCO/C(=C\[CH-][NH+]=P)CS
barrier: 22 ± 1 kcal/mol
reaction energy: -4 ± 1 kcal/mol

reactant: FCOC(=C=CNP)CS
product: FCO/C(=C/[CH-][NH+]=P)CS
barrier: 25 ± 1 kcal/mol
reaction energy: -2 ± 1 kcal/mol

reactant: FCOC(=C=CNP)CS
product: FCOC1(/C=C\NP)CS1
barrier: 27 ± 1 kcal/mol
reaction energy: -17 ± 1 kcal/mol

reactant: FCOC(=C=CNP)CS
product: FCO/C(=C/C=N/P)CS
barrier: 47 ± 1 kcal/mol
reaction energy: -14 ± 1 kcal/mol

reactant: FCOC(=C=CNP)CS
product: O=CF.PNCC#CCS
barrier: 47 ± 1 kcal/mol
reaction energy: 3 ± 1 kcal/mol

reactant: FCOC(=C=CNP)CS
product: FCO/C(=C\C=N\P)CS
barrier: 47 ± 1 kcal/mol
reaction energy: -15 ± 1 kcal/mol

reactant: FCOC(=C=CNP)CS
product: OCF.P/N=C/C#CCS
barrier: 48 ± 1 kcal/mol
reaction energy: 21 ± 1 kcal/mol

reactant: FCOC(=C=CNP)CS
product: C#CC(CS)OCF.N=P
barrier: 52 ± 1 kcal/mol
reaction energy: 29 ± 1 kcal/mol

reactant: FCOC(=C=CNP)CS
product: FCOC1=C(CNP)SC1
barrier: 67 ± 1 kcal/mol
reaction energy: -9 ± 1 kcal/mol

reactant: FCOC(=C=CNP)CS
product: C=S.FCOC=C=CNP
barrier: 86 ± 1 kcal/mol
reaction energy: 31 ± 1 kcal/mol

---

reactant: N[C@@H]1NNC=N[C@@H]1O
product: N=C/N=C/O.N=CN
barrier: 42 ± 1 kcal/mol
reaction energy: -3 ± 1 kcal/mol

---

reactant: C#CNSCS.C=CON(C)S
product: CN(S)OCCC=C=NSCS
barrier: 28 ± 1 kcal/mol
reaction energy: -39 ± 1 kcal/mol

reactant: C#CNSCS.C=CON(C)S
product: C#CNSCSC(C)ON(C)S
barrier: 39 ± 1 kcal/mol
reaction energy: -23 ± 1 kcal/mol

---

reactant: C[C@]1(Cl)OC[C@@]1(C)O
product: C=C1OCC1(C)O.Cl
barrier: 32 ± 1 kcal/mol
reaction energy: 24 ± 1 kcal/mol

reactant: C[C@]1(Cl)OC[C@@]1(C)O
product: C/C(O)=C(\C)Cl.C=O
barrier: 70 ± 2 kcal/mol
reaction energy: 15 ± 1 kcal/mol

reactant: C[C@]1(Cl)OC[C@@]1(C)O
product: C=C(Cl)C(C)(O)CO
barrier: 73 ± 1 kcal/mol
reaction energy: 1 ± 1 kcal/mol

reactant: C[C@]1(Cl)OC[C@@]1(C)O
product: CC1=COC1(C)Cl.O
barrier: 83 ± 1 kcal/mol
reaction energy: 23 ± 1 kcal/mol

reactant: C[C@]1(Cl)OC[C@@]1(C)O
product: COC(C)(Cl)C(C)=O
barrier: 84 ± 1 kcal/mol
reaction energy: -6 ± 1 kcal/mol